Calculated reactions and barriers (electronic energies, gas phase; products apart)

C[C@H](Br)[C@@H](C[N:2]=[CH2:1])C[NH:3]C → C[C@H](Br)[C@H]1C[NH:2][CH2:1][N:3](C)C1 (rearrangement): broken N3-H4; formed C1-N3, N2-H4; energy change -15.2 ± 0.7 kcal/mol, Ea = 51.5 ± 0.7 kcal/mol

C=NC[C@H:1]([C@H](C)Br)[CH2:2][NH:3]C → C=NC[CH2:1]C(C)Br.C[N:3]=[CH2:2] (fragmentation): broken C1-C2, N3-H4; formed C1-H4; energy change 18.1 ± 0.7 kcal/mol, Ea = 106.8 ± 0.7 kcal/mol

C=N/C(C(F)=[CH2:2])=[CH:1]\CC → C=NC1=C(F)[CH2:2][CH:1]1CC (ring closure (ring of 4)): formed C1-C2; energy change 8.3 ± 0.6 kcal/mol, Ea = 41.9 ± 0.6 kcal/mol

C=C(F)/C(=C/[CH2:2][CH3:3])N=[CH2:1] → C=C(F)/C(C=[CH2:2])=N/[CH2:1][CH3:3] ([1,5] shift of a group): broken C2-C3; formed C1-C3; energy change 2.4 ± 0.6 kcal/mol, Ea = 66.8 ± 0.6 kcal/mol

C=N/C(=C\[CH2:1]C)C(F)=[CH2:2] → C=NC(/C=[CH:1]/C)=C(\F)[CH3:2] ([1,5] hydrogen shift): broken C1-H3; formed C2-H3; energy change -1.7 ± 0.6 kcal/mol, Ea = 69.9 ± 0.6 kcal/mol

C=C(F)/C(N=[CH2:1])=[CH:2]/[CH2:3]C → C=C(F)C1=N[CH2:1][CH:3](C)[CH2:2]1 (rearrangement): broken C3-H4; formed C1-C3, C2-H4; energy change -21.7 ± 0.6 kcal/mol, Ea = 71.2 ± 0.6 kcal/mol

C=N/C(C(F)=[CH2:3])=[CH:1]\C[CH3:2] → C=N/C(=C(\F)[CH3:3])[CH:1]1C[CH2:2]1 (rearrangement): broken C2-H4; formed C1-C2, C3-H4; energy change 9.7 ± 0.6 kcal/mol, Ea = 75.3 ± 0.7 kcal/mol

C=N/C(C(F)=[CH2:3])=[CH:1]\C[CH3:2] → C=NC1=C(F)[CH2:3][CH2:2]C[CH2:1]1 (rearrangement): broken C2-H4; formed C1-H4, C2-C3; energy change -18.1 ± 0.6 kcal/mol, Ea = 78.9 ± 2.1 kcal/mol